Lowest calculated barriers found (gas phase, electronic energies; ±0.4 kcal/mol)

**C=C(C)C(=C)CC(C)C**

| product | barrier (kcal/mol) | reaction energy (kcal/mol) |
|---|---|---|
| CC1=C(CC(C)C)CC1 | 45.0 | 7.7 |